Calculated reactions (gas phase, electronic energies; relative to separate molecules; from a machine-learned potential, ±0.6 kcal/mol)

reactant: C/[CH:1]=[CH:2]/CCl.CC(=[O:3])[OH:4]
product: CC([O:3][CH:1](C)[CH2:2]CCl)=[O:4]
bonds: broken O4–H5; formed C1–O3, C2–H5
barrier: 32.8 kcal/mol
reaction energy: -16.6 kcal/mol

reactant: C[C:3](O)=[O:4].ClC/[CH:1]=C/[CH3:2]
product: C[C:3](O)([CH:1](C=[CH2:2])CCl)[OH:4]
bonds: broken C2–H5; formed C1–C3, H5–O4
barrier: 45.5 kcal/mol
reaction energy: 2.7 kcal/mol

reactant: C/[CH:1]=C/[CH2:2]Cl.C[C:3](O)=[O:4]
product: C[CH:1](/C=[CH:2]\Cl)[C:3](C)(O)[OH:4]
bonds: broken C2–H5; formed C1–C3, H5–O4
barrier: 45.7 kcal/mol
reaction energy: 0.8 kcal/mol

reactant: C/[CH:1]=C/[CH2:2]Cl.C[C:3](O)=[O:4]
product: C[CH:1](/C=[CH:2]/Cl)[C:3](C)(O)[OH:4]
bonds: broken C2–H5; formed C1–C3, H5–O4
barrier: 46.3 kcal/mol
reaction energy: 1.1 kcal/mol

reactant: C/[CH:1]=[CH:2]/CCl.CC(=O)[OH:3]
product: CC(=O)[O:3][CH:2](CCl)[CH2:1]C
bonds: broken O3–H4; formed C1–H4, C2–O3
barrier: 54.4 kcal/mol
reaction energy: -15.9 kcal/mol